Computed activation energies (gas phase, electronic energies; closed-shell steps only; machine-learned potential)

reaction, barrier (kcal/mol)
C#CC1CCC=C1[Si](C)(C)C >> C=C1[C@@H]2CC=C[C@]12[Si](C)(C)C  54.4 ± 0.8
CC#CC1C=CCC1 >> C/C=C1/[C@H]2C=CC[C@@H]12  56.7 ± 0.4
C=C(C)C1=CCCC1C1CCC1 >> C=C(C)C1=CCCC1/C=C/CC  77.0 ± 2.1
C=C[C@@H]1CCC=C1[C@@H]1CO1 >> C=CC1CCC=C1CC=O  48.3 ± 2.0
C=C[C@@H]1CCC=C1[C@@H]1CO1 >> C=CC1CCC/C1=C\C=O  64.5 ± 2.0
NC(=O)C1=CCCC1 >> N=C(O)C1=CCCC1  44.6 ± 0.6
NC(=O)C1=CCCC1 >> O=C1NC12CCCC2  73.0 ± 0.6
NC(=O)C1=CCCC1 >> C1=CCCC1.N=C=O  76.6 ± 0.6
CSC1CCC=C1c1ccco1 >> C1=C(c2ccco2)CCC1.C=S  43.8 ± 0.8
CSC1CCC=C1c1ccco1 >> CS[C@@]12CC[C@@H]1[C@@H]2c1ccco1  80.4 ± 2.2